Calculated reaction path (electronic energies, gas phase; machine-learned potential, ±0.6 kcal/mol)

CC(=C=C=O)CC=N → C#N.C=C(C)C=C=O (loss of hydrogen cyanide)

15
reactant, positions in Å
C -1.1 0.3 -1.2
C -0.4 -0.3 0.1
C -0.2 -1.6 0.2
C -0.4 -2.8 -0.4
O -0.4 -3.9 -0.7
C -0.0 0.7 1.1
C 1.4 1.3 0.8
N 2.2 0.8 0.0
H -0.4 1.0 -1.6
H -1.3 -0.5 -1.9
H -2.0 0.8 -0.9
H -0.7 1.5 1.2
H 0.0 0.2 2.1
H 1.6 2.1 1.4
H 1.9 0.0 -0.5

15
transition state, 31.1 kcal/mol above the reactant
C -1.5 0.2 -1.0
C -0.5 -0.2 0.1
C 0.4 -1.3 -0.1
C 0.2 -2.4 -0.7
O 0.0 -3.4 -1.2
C -0.0 0.8 1.0
C 1.6 1.1 0.7
N 2.4 0.3 0.4
H -1.2 1.1 -1.5
H -1.7 -0.6 -1.6
H -2.4 0.5 -0.5
H -0.6 1.7 1.1
H 0.1 0.4 2.0
H 1.8 2.2 1.0
H 1.5 -0.9 0.2

15
product, -10.2 kcal/mol relative to the reactant
C -1.7 0.3 -0.8
C -0.7 -0.1 0.3
C 0.2 -1.2 -0.0
C 0.1 -1.9 -1.2
O 0.0 -2.5 -2.1
C -0.5 0.6 1.4
C 2.8 1.0 0.3
N 3.9 0.8 0.5
H -1.2 0.6 -1.7
H -2.3 -0.6 -1.0
H -2.3 1.1 -0.4
H -1.2 1.5 1.6
H 0.2 0.3 2.1
H 1.7 1.2 0.2
H 1.0 -1.6 0.7

Changing bonds at start, saddle and product (Å; atoms numbered as listed): C6–C7 1.52, 1.73, 3.49; N8–H15 1.02, 1.54, 3.78; C3–H15 2.79, 1.20, 1.08